Calculated reactions, lowest barriers found (electronic energies, gas phase; reactants and products apart; closed-shell steps only; machine-learned potential)

{
  "reactant": "CN(C)C.OC1CS1",
  "reactions_kj_mol": [
    {
      "product": "CN(C)C.CSC=O",
      "barrier": 149,
      "reaction_energy": -62,
      "error": 2
    }
  ]
}

{
  "reactant": "C#CC(C)(C)C(=O)CO",
  "reactions_kj_mol": [
    {
      "product": "C=C1OCC(=O)C1(C)C",
      "barrier": 240,
      "reaction_energy": -107,
      "error": 2
    },
    {
      "product": "C=C1C(O)C(=O)C1(C)C",
      "barrier": 247,
      "reaction_energy": -33,
      "error": 8
    },
    {
      "product": "C#CC(C)(C)/C(O)=C\\O",
      "barrier": 306,
      "reaction_energy": 66,
      "error": 2,
      "type": "[1,3] hydrogen shift"
    },
    {
      "product": "C#CC(C)C.C=O.[C-]#[O+]",
      "barrier": 334,
      "reaction_energy": 108,
      "error": 2
    },
    {
      "product": "C#CC(C)(C)C=O.C=O",
      "barrier": 448,
      "reaction_energy": 109,
      "error": 2,
      "type": "loss of formaldehyde"
    }
  ]
}

{
  "reactant": "CNC(CO)CC(C)(C)O",
  "reactions_kj_mol": [
    {
      "product": "C=C(CC(C)(C)O)NC.O",
      "barrier": 304,
      "reaction_energy": 13,
      "error": 3,
      "type": "loss of water"
    },
    {
      "product": "CC(C)=O.CNC(C)CO",
      "barrier": 380,
      "reaction_energy": 37,
      "error": 3,
      "type": "loss of acetone"
    },
    {
      "product": "C=O.CNCCC(C)(C)O",
      "barrier": 418,
      "reaction_energy": 95,
      "error": 3,
      "type": "loss of formaldehyde"
    }
  ]
}

{
  "reactant": "OC1CS1",
  "reactions_kj_mol": [
    {
      "product": "O=CCS",
      "barrier": 140,
      "reaction_energy": -29,
      "error": 1
    },
    {
      "product": "O/C=C/S",
      "barrier": 205,
      "reaction_energy": 2,
      "error": 1
    },
    {
      "product": "OCC=S",
      "barrier": 211,
      "reaction_energy": 5,
      "error": 1
    },
    {
      "product": "C=[S+][CH-]O",
      "barrier": 235,
      "reaction_energy": 160,
      "error": 8,
      "type": "ring opening"
    },
    {
      "product": "[CH2-]/[S+]=C\\O",
      "barrier": 235,
      "reaction_energy": 160,
      "error": 8,
      "type": "ring opening"
    },
    {
      "product": "C=C(O)S",
      "barrier": 247,
      "reaction_energy": -4,
      "error": 8
    },
    {
      "product": "C=CSO",
      "barrier": 332,
      "reaction_energy": 45,
      "error": 8
    },
    {
      "product": "CSC=O",
      "barrier": 340,
      "reaction_energy": -62,
      "error": 1
    }
  ]
}

{
  "reactant": "CCN(OC(=O)Cl)C(=O)NC",
  "reactions_kj_mol": [
    {
      "product": "C/C=N\\C(=O)NC.O=C(O)Cl",
      "barrier": 163,
      "reaction_energy": -92,
      "error": 3
    },
    {
      "product": "CCN1OC(O)(Cl)N(C)C1=O",
      "barrier": 199,
      "reaction_energy": -2,
      "error": 3
    },
    {
      "product": "CCNOC(=O)Cl.CN=C=O",
      "barrier": 200,
      "reaction_energy": 88,
      "error": 3
    },
    {
      "product": "CCN(OC(=O)Cl)/C(O)=N\\C",
      "barrier": 220,
      "reaction_energy": 87,
      "error": 3,
      "type": "[1,3] hydrogen shift"
    },
    {
      "product": "C=C.CN/C(O)=N/OC(=O)Cl",
      "barrier": 264,
      "reaction_energy": 137,
      "error": 3,
      "type": "loss of ethylene"
    },
    {
      "product": "C=C.CNC(=O)NOC(=O)Cl",
      "barrier": 346,
      "reaction_energy": 115,
      "error": 3,
      "type": "loss of ethylene"
    }
  ]
}

{
  "reactant": "C/C=C/C(Cl)CBr",
  "reactions_kj_mol": [
    {
      "product": "C/C=C/C=C\\Br.Cl",
      "barrier": 218,
      "reaction_energy": 61,
      "error": 2,
      "type": "loss of hydrogen chloride"
    },
    {
      "product": "C=C/C=C\\CBr.Cl",
      "barrier": 232,
      "reaction_energy": 69,
      "error": 2,
      "type": "loss of hydrogen chloride"
    },
    {
      "product": "Br.C=C(Cl)/C=C/C",
      "barrier": 261,
      "reaction_energy": 66,
      "error": 2,
      "type": "loss of hydrogen bromide"
    }
  ]
}

{
  "reactant": "CNC(F)/C=C(/C)N=N",
  "reactions_kj_mol": [
    {
      "product": "CN/C=C\\C(C)=[N+]=[N-].F",
      "barrier": 161,
      "reaction_energy": 44,
      "error": 3,
      "type": "loss of hydrogen fluoride"
    },
    {
      "product": "CN/C(F)=C\\C(C)=N/N",
      "barrier": 176,
      "reaction_energy": -42,
      "error": 3,
      "type": "[1,5] hydrogen shift"
    }
  ]
}

{
  "reactant": "C=CC(=N)CO.C=CC(=O)N=C",
  "reactions_kj_mol": [
    {
      "product": "C=NC(=O)C1CC=C(CO)NC1",
      "barrier": 51,
      "reaction_energy": -149,
      "error": 4,
      "type": "[4+2] cycloaddition"
    },
    {
      "product": "C=NC(=O)C(=C)C/C=C(\\N)CO",
      "barrier": 184,
      "reaction_energy": -88,
      "error": 4,
      "type": "addition"
    }
  ]
}